[R]NC(=O)O ([1,3] hydrogen shift): calculated barriers against R (gas phase, electronic energies; closed-shell steps only; lowest routes found; from a machine-learned potential)

R = 4-(trifluoromethyl)phenyl: O=C(O)Nc1ccc(C(F)(F)F)cc1 → OC(O)=Nc1ccc(C(F)(F)F)cc1

barrier, kcal/mol
O=C(O)NS → OC(O)=NS: 49.2 ± 0.4
CS(=O)(=O)NC(=O)O → CS(=O)(=O)N=C(O)O: 49.3 ± 0.6
O=C(O)NC(F)F → OC(O)=NC(F)F: 51.8 ± 0.5
O=C(O)NCF → OC(O)=NCF: 52.9 ± 0.4
COCNC(=O)O → COCN=C(O)O: 53.5 ± 0.5
O=C(O)NO → ON=C(O)O: 50.8 ± 0.4
Nc1ccc(NC(=O)O)cc1 → Nc1ccc(N=C(O)O)cc1: 50.5 ± 0.8
N#CNC(=O)O → N#CN=C(O)O: 46.5 ± 0.4
CSNC(=O)O → CSN=C(O)O: 49.9 ± 0.4
O=C(O)Nc1ccccc1 → OC(O)=Nc1ccccc1: 50.5 ± 0.7
O=C(O)NC(F)(F)F → OC(O)=NC(F)(F)F: 48.9 ± 0.6
C=CCNC(=O)O → C=CCN=C(O)O: 52.2 ± 0.5
O=C(O)Nc1ccco1 → OC(O)=Nc1ccco1: 50.4 ± 0.6
C#CNC(=O)O → C#CN=C(O)O: 47.7 ± 0.4
CS(=O)NC(=O)O → CS(=O)N=C(O)O: 47.6 ± 0.5
N#CCNC(=O)O → N#CCN=C(O)O: 51.6 ± 0.5
NNC(=O)O → NN=C(O)O: 55.4 ± 0.4
CC(C)(C)NC(=O)O → CC(C)(C)N=C(O)O: 52.6 ± 0.6
O=C(O)N[SiH3] → OC(O)=N[SiH3]: 51.0 ± 0.4
O=C(O)NB(O)O → OB(O)N=C(O)O: 58.2 ± 0.5
O=C(O)NC1CCC1 → OC(O)=NC1CCC1: 52.0 ± 0.6
CC(C)NC(=O)O → CC(C)N=C(O)O: 52.2 ± 0.5
O=C(O)CNC(=O)O → O=C(O)CN=C(O)O: 53.4 ± 0.6
O=C(O)NCCl → OC(O)=NCCl: 52.4 ± 0.4
O=C(O)NCCO → OCCN=C(O)O: 54.5 ± 0.5
O=C(O)Nc1ccc(C(F)(F)F)cc1 → OC(O)=Nc1ccc(C(F)(F)F)cc1: 50.3 ± 1.0
O=C(O)Nc1cccs1 → OC(O)=Nc1cccs1: 50.5 ± 0.6
O=C(O)NCl → OC(O)=NCl: 46.1 ± 0.4
O=C(O)NCO → OCN=C(O)O: 55.0 ± 0.4
O=C(O)Nc1ccc(Cl)cc1 → OC(O)=Nc1ccc(Cl)cc1: 50.4 ± 0.8
O=C(O)NOC(F)(F)F → OC(O)=NOC(F)(F)F: 49.3 ± 0.6
O=C(O)Nc1ccncc1 → OC(O)=Nc1ccncc1: 50.5 ± 0.7
CCNC(=O)O → CCN=C(O)O: 52.3 ± 0.4
C#CCNC(=O)O → C#CCN=C(O)O: 52.5 ± 0.5
O=C(O)NC1CO1 → OC(O)=NC1CO1: 51.6 ± 0.5
C=C(C)NC(=O)O → C=C(C)N=C(O)O: 51.2 ± 0.5
O=C(O)NOc1ccccc1 → OC(O)=NOc1ccccc1: 49.6 ± 0.8
CP(C)NC(=O)O → CP(C)N=C(O)O: 49.2 ± 0.5
CNC(=O)O → CN=C(O)O: 52.0 ± 0.4
CC(=O)CNC(=O)O → CC(=O)CN=C(O)O: 53.1 ± 0.6
O=C(O)NC1CC1 → OC(O)=NC1CC1: 52.0 ± 0.5
O=C(O)NBr → OC(O)=NBr: 45.8 ± 0.4
C[Si](C)(C)NC(=O)O → C[Si](C)(C)N=C(O)O: 52.0 ± 0.6
CONC(=O)O → CON=C(O)O: 50.6 ± 0.4